Calculated reaction energies (gas phase, no zero-point energy; reactants and products apart; closed-shell steps only; from a machine-learned potential, ±0.6 kcal/mol)

**CCC(C)(F)SC(C)C**

| product | reaction energy (kcal/mol) |
|---|---|
| C=C(CC)SC(C)C.F | +14 |
| C/C=C(\C)SC(C)C.F | +13 |
| C/C=C(/C)F.CC(C)S | +21 |
| C=CC.CCC(C)(F)S | +23 |
| C=C(F)CC.CC(C)S | +23 |
| CC(C)SCC(C)(C)F | -2 |


**CC(O)CCCl.CSC1=NC1C**

| product | reaction energy (kcal/mol) |
|---|---|
| CSC(=N)[C@@H](C)[C@H](CCl)[C@@H](C)O | -42 |